Loss of ethane, calculated reaction energy (gas phase, electronic energies; products apart; closed-shell steps only; machine-learned potential)

(reaction energy; kJ/mol)
C/C=C(\OCC)C(C)=O | C=CC(=O)C(C)=O.CC | +27 ± 2
C/C=C/P(C)C(S)(CC)CO | C/C=C/P(C)C(=S)CO.CC | +81 ± 3
CCO/C(=N\C)NC | C=NC(=O)NC.CC | -24 ± 2
CCNCC(C)(O)CC | CC.CCNCC(C)=O | +49 ± 3
CCC(N)CC(C)C | CC.CC(C)CC=N | +70 ± 2
CCOC(C)(C)CC(=N)CC | CC.CCOC(C)(C)CC#N | +20 ± 3
CCC1CCN=N1 | C1=NN=CC1.CC | +70 ± 2
C=N[C@@](O)(CC)[C@H](C)O | C=NC(=O)C(C)O.CC | +46 ± 3
CCC/C(S)=C(\C)N | C=C(N)C(=C)S.CC | +101 ± 2
CC[C@@](S)(CN)[C@@H](C)N | CC.CC(N)C(=S)CN | +77 ± 3